Computed reactions, easiest found (gas phase, no zero-point energy; products apart; closed-shell steps only)

**C#CCC1CCCC1**

| product | barrier (kJ/mol) | reaction energy (kJ/mol) | kind |
|---|---|---|---|
| C1=CCCC1.C=C=C | 236 ± 1 | +95 ± 1 |  |
| C=C1CC12CCCC2 | 339 ± 8 | +19 ± 1 |  |
| C=C1C[C@H]2CCC[C@@H]12 | 352 ± 8 | -45 ± 1 |  |
| C1=C(C2CCCC2)C1 | 393 ± 1 | +76 ± 1 |  |
| C#C/C=C/CCCC | 420 ± 2 | +53 ± 1 |  |
| C#CC1CCCCC1 | 496 ± 1 | -25 ± 1 |  |

**C=C[C@H]1CC[C@H]([N+](=O)[O-])C1**

| product | barrier (kJ/mol) | reaction energy (kJ/mol) | kind |
|---|---|---|---|
| C=CC1CC=CC1.O=NO | 199 ± 3 | +83 ± 3 |  |
| C=CC1C=CCC1.O=NO | 200 ± 3 | +83 ± 3 |  |
| C=C[C@H]1CC[C@H](ON=O)C1 | 257 ± 3 | +12 ± 3 | [1,2] shift of a group |
| C=CC1CC/C(=[N+](\[O-])O)C1 | 283 ± 3 | +44 ± 3 | [1,3] hydrogen shift |